Calculated reaction path (gas phase, no zero-point energy; machine-learned potential, ±0.7 kcal/mol)

C[C@H]1P(C)[C@@H]2C=C[C@@]1(F)C2 → C/C=P/C.FC1=CC=CC1 (retro-[4+2] cycloaddition)

Reactant (Å):
C -0.63 -2.32 -0.35
C -0.02 -0.93 -0.48
P -1.32 0.43 -0.49
C -0.83 1.40 -1.97
C -0.43 1.29 0.93
C 0.94 1.72 0.48
C 1.72 0.63 0.38
C 0.87 -0.56 0.73
F 1.60 -1.64 1.19
C -0.08 0.04 1.77
H -1.22 -2.41 0.56
H 0.15 -3.08 -0.33
H -1.29 -2.53 -1.19
H 0.57 -0.87 -1.40
H -1.31 2.37 -1.94
H 0.25 1.53 -2.05
H -1.19 0.88 -2.86
H -1.04 2.05 1.42
H 1.21 2.72 0.19
H 2.72 0.56 -0.01
H -0.94 -0.60 1.98
H 0.44 0.30 2.69

Transition state (Å), 44 kcal/mol above it:
C 0.16 -2.46 -0.75
C -0.33 -1.05 -0.92
P -1.60 -0.41 0.02
C -2.07 1.08 -0.97
C -0.17 0.73 1.61
C 0.22 1.80 0.81
C 1.25 1.40 -0.06
C 1.53 0.08 0.21
F 2.56 -0.59 -0.30
C 0.92 -0.31 1.52
H -0.22 -2.90 0.18
H 1.24 -2.52 -0.75
H -0.20 -3.09 -1.57
H -0.06 -0.56 -1.85
H -2.53 1.83 -0.33
H -1.21 1.51 -1.47
H -2.80 0.77 -1.72
H -0.83 0.80 2.46
H -0.28 2.75 0.77
H 1.69 1.98 -0.86
H 0.62 -1.34 1.60
H 1.66 -0.09 2.30

Product (Å), at 34 kcal/mol:
C 0.05 -2.65 -0.83
C -0.60 -1.34 -1.14
P -1.95 -0.78 -0.34
C -2.28 0.83 -1.18
C 0.19 1.11 1.94
C 0.34 2.02 0.96
C 1.34 1.56 -0.01
C 1.76 0.36 0.42
F 2.67 -0.42 -0.17
C 1.11 -0.05 1.69
H -0.45 -3.17 -0.02
H 1.10 -2.50 -0.55
H 0.05 -3.30 -1.71
H -0.14 -0.75 -1.93
H -2.49 1.59 -0.43
H -1.43 1.15 -1.78
H -3.16 0.73 -1.81
H -0.47 1.18 2.78
H -0.19 2.96 0.88
H 1.67 2.08 -0.90
H 0.58 -1.00 1.58
H 1.85 -0.17 2.49

Changing bonds at start, saddle and product (Å; atoms numbered as listed): C2-C8 1.55, 2.46, 3.31; P3-C5 1.89, 2.42, 3.65